Hydrogen shift, carried by another molecule, calculated (gas phase, no zero-point energy; relative to separate molecules; closed-shell steps only; from a machine-learned potential, ±0.7 kcal/mol)

(barrier; kcal/mol)
CCCC(=O)Cl.CNC → CC/C=C(\O)Cl.CNC: 24
C=CN(C)C.CP(C)CC(=O)Cl → C=CN(C)C.CP(C)/C=C(\O)Cl: 30
N#CCCC(=O)Cl.NO → N=C=CCC(=O)Cl.NO: 53
C#[N+][O-].O=C(Cl)Cc1ccc(F)cc1 → O=C(Cl)Cc1ccc(F)cc1.[C-]#[N+]O: 53
C#[N+][O-].O=CCC(=O)Cl → O=CCC(=O)Cl.[C-]#[N+]O: 49
C#[N+][O-].C[Si](C)(C)CC(=O)Cl → C[Si](C)(C)CC(=O)Cl.[C-]#[N+]O: 41
C#[N+][O-].CP(C)CC(=O)Cl → CP(C)CC(=O)Cl.[C-]#[N+]O: 55
N.O=C(Cl)CF → N.O/C(Cl)=C/F: 39
CO.O=C(Cl)CC(F)(F)F → CO.O/C(Cl)=C/C(F)(F)F: 48
CC(=O)CCC(=O)Cl.CN(C)C → CC(=O)C/C=C(\[O-])Cl.C[NH+](C)C: 40